[1,5] shift of a group: 8 computed examples (electronic energies, gas phase; closed-shell steps only; ±0.6 kcal/mol)

reaction energy in kcal/mol
OCCC1C[Cl+]1 → ClC1CC[OH+]C1: -21
C=N/C(N)=C\C(N)(Cl)[SiH2]CN → NC[SiH2]C/N=C(N)\C=C(/N)Cl: -11
CCC/N=N\C#CF → C=NN=C=C(F)CC: -32
CC/N=C(\C#CBr)OC → C=NC(=C=C(C)Br)OC: 0
CC/C=C(/SC)C(C)=N → C=C/C(SC)=C(/C)NC: 10
CC/C(=C\C=O)OC → C=C(/C=C\OC)OC: 25
C=C(C)C#CC(O)(O)Cl → CC(=C=C=C(O)Cl)CO: 15
CC/C(=N/NC)C(=O)O → CC/C(N=N)=C(\O)OC: 35